Calculated barriers (electronic energies, gas phase; closed-shell steps only; from a machine-learned potential, ±0.7 kcal/mol)

C=CO/C(C)=N\[CH2:1][NH:2][OH:3]>>C=CO/C(C)=N\[CH:1]=[NH:2].[OH2:3]
broken C1–H4, N2–O3; formed O3–H4
Ea = 59.8 kcal/mol


CCO[CH:1]=C=[N:2][CH:3](CC)[CH3:4]>>CCO[CH2:1]C#[N:2].CC[CH:3]=[CH2:4]
broken N2–C3, C4–H5; formed C1–H5
Ea = 38.8 kcal/mol

CCC(C)N=[C:4]=C[O:3][CH2:2][CH3:1]>>CCC(C)/N=[CH:4]\C=[O:3].[CH2:1]=[CH2:2]
broken C1–H5, C2–O3; formed C4–H5
Ea = 49.5 kcal/mol

CCC(C)N=[C:4]=C[O:3][CH2:2][CH3:1]>>CCC(C)/N=[CH:4]/C=[O:3].[CH2:1]=[CH2:2]
broken C1–H5, C2–O3; formed C4–H5
Ea = 49.7 kcal/mol